Lowest calculated barriers found (gas phase, electronic energies; reactants and products apart)

{
  "reactant": "Cn1onc(SN)c1=S.S=c1cn[nH]o1",
  "reactions_kcal_mol": [
    {
      "product": "Cn1onc(SNC2(S)C=NNO2)c1=S",
      "barrier": 35.1,
      "reaction_energy": 0.0,
      "error": 1.1,
      "type": "addition"
    },
    {
      "product": "CN1ON=C(SN)C1Sn1ncc(=S)o1",
      "barrier": 68.2,
      "reaction_energy": 13.6,
      "error": 2.4,
      "type": "addition"
    }
  ]
}

* * *

{
  "reactant": "C=C(N)O/C(N=O)=N/C#CC",
  "reactions_kcal_mol": [
    {
      "product": "C=C=N.CC#CNC(=O)N=O",
      "barrier": 30.6,
      "reaction_energy": 8.3,
      "error": 2.1
    },
    {
      "product": "C=C([NH-])O/C(N=O)=[NH+]/C#CC",
      "barrier": 42.8,
      "reaction_energy": 31.2,
      "error": 2.2,
      "type": "[1,5] hydrogen shift"
    },
    {
      "product": "C=C=N.CC#C/N=C(/O)N=O",
      "barrier": 47.1,
      "reaction_energy": 19.7,
      "error": 2.1
    }
  ]
}

* * *

{
  "reactant": "CC[Si@H]1CN(C)[C@]1(C)F",
  "reactions_kcal_mol": [
    {
      "product": "CC[Si]1=C(C)N(C)C1.F",
      "barrier": 40.5,
      "reaction_energy": 32.0,
      "error": 0.6,
      "type": "loss of hydrogen fluoride"
    },
    {
      "product": "C=C(F)[SiH](CC)CNC",
      "barrier": 68.9,
      "reaction_energy": 4.0,
      "error": 0.7
    }
  ]
}

* * *

{
  "reactant": "C=CC[C@H](S)S[C@@H](F)Cl",
  "reactions_kcal_mol": [
    {
      "product": "C[C@@H]1C[C@@H](S[C@@H](F)Cl)S1",
      "barrier": 53.6,
      "reaction_energy": -6.5,
      "error": 2.1
    },
    {
      "product": "C=CCC=S.FC(S)Cl",
      "barrier": 54.0,
      "reaction_energy": 22.8,
      "error": 0.6
    },
    {
      "product": "C[C@@H]1C[C@H](S)S[C@@]1(F)Cl",
      "barrier": 83.6,
      "reaction_energy": -26.1,
      "error": 0.7
    }
  ]
}

* * *

{
  "reactant": "CC[C@@H]1O[C@@H](F)O1",
  "reactions_kcal_mol": [
    {
      "product": "CCC=O.O=CF",
      "barrier": 38.4,
      "reaction_energy": -4.3,
      "error": 0.5,
      "type": "retro-[2+2] cycloaddition"
    }
  ]
}

* * *

{
  "reactant": "C=C1C(=S)CCC(N)N1N",
  "reactions_kcal_mol": [
    {
      "product": "C/C(=N\\N)C(=S)CCC=N",
      "barrier": 40.0,
      "reaction_energy": 1.2,
      "error": 0.7
    },
    {
      "product": "NN1C2=C([S-])CCC1[NH2+]C2",
      "barrier": 46.7,
      "reaction_energy": 38.7,
      "error": 0.7,
      "type": "ring closure (ring of 5)"
    },
    {
      "product": "C=C1C(=[SH+])CCC(N)N1[NH-]",
      "barrier": 50.3,
      "reaction_energy": 38.9,
      "error": 2.1,
      "type": "[1,5] hydrogen shift"
    }
  ]
}